Computed barriers for different R in [R]CC(N)=O with phosphaethene (addition) (gas phase, no zero-point energy; relative to separate molecules; lowest routes found)

R = 4-(trifluoromethyl)phenyl: C=P.NC(=O)Cc1ccc(C(F)(F)F)cc1 → CPOC(=N)Cc1ccc(C(F)(F)F)cc1

| R | barrier (kcal/mol) | reaction energy (kcal/mol) |
|---|---|---|
| isopropyl | 16.8 ± 0.7 | -21.8 ± 0.6 |
| methyl | 17.3 ± 0.5 | -21.5 ± 0.5 |
| 4-methylphenyl | 17.8 ± 0.9 | -22.0 ± 0.9 |
| dimethylamino | 17.9 ± 0.6 | -21.2 ± 0.6 |
| 4-(trifluoromethyl)phenyl | 18.1 ± 1.1 | -21.9 ± 1.1 |
| hydroxy | 18.8 ± 0.5 | -20.3 ± 0.5 |
| acetamido | 19.0 ± 0.7 | -19.7 ± 0.7 |
| vinyl | 19.0 ± 0.6 | -21.7 ± 0.6 |
| acetyl | 19.9 ± 0.7 | -20.0 ± 0.6 |
| acetoxy | 21.6 ± 0.7 | -21.8 ± 0.7 |
| trifluoromethoxy | 23.1 ± 0.8 | -21.3 ± 0.8 |